Lowest calculated barriers found (gas phase, electronic energies; products apart; closed-shell steps only; ±3 kJ/mol)

From C=C(C)[C@@H](C#N)[C@@](O)(F)CO

| product | barrier (kJ/mol) | reaction energy (kJ/mol) |
|---|---|---|
| CC(C)=CC#N.O=C(F)CO | 181 | 8 |
| C=C(C)C(C#N)C(=O)CO.F | 199 | 50 |

From CC1=NC[C@@](C)(N)[C@@]1(C)CN

| product | barrier (kJ/mol) | reaction energy (kJ/mol) |
|---|---|---|
| CC1=[NH+][CH-][C@@](C)(N)[C@@]1(C)CN | 333 | 176 |
| C/N=C(/C)C(C)(CN)C(C)=N | 423 | 98 |

From NC1(CO)SCNC1=S

| product | barrier (kJ/mol) | reaction energy (kJ/mol) |
|---|---|---|
| NC1(CO)SCN=C1S | 171 | 27 |
| N=C(CO)C(=S)NCS | 187 | 41 |
| N/C(=C\O)C(=S)NCS | 196 | 35 |
| N[C@@]12CO[C@]1(S)NCS2 | 216 | 95 |
| OC[C@@]12N[C@]1(S)NCS2 | 238 | 143 |
| NC1(CO)[SH+]CN=C1[S-] | 298 | 168 |